Computed activation energies (electronic energies, gas phase; relative to separate molecules; closed-shell steps only; from a machine-learned potential)

# C#CC(Br)C[N+](=O)[O-]

| product | barrier (kcal/mol) |
|---|---|
| C#CC(=C)Br.O=NO | 49.4 ± 0.6 |
| C=[N+]([O-])OC=C=CBr | 52.1 ± 0.6 |

# C=[N+](C)[O-].SCCBr

| product | barrier (kcal/mol) |
|---|---|
| C=[N+](C)OCCS.[Br-] | 26.7 ± 0.6 |
| CN(O)CC(S)CBr | 40.4 ± 0.6 |
| C=NC.O=[SH]CCBr | 49.1 ± 0.6 |
| CN(CS)OCCBr | 62.7 ± 2.1 |

# CC#CCCBr.CC(=O)O

| product | barrier (kcal/mol) |
|---|---|
| C=C=C(CCBr)C(C)(O)O | 43.2 ± 0.7 |
| C/C=C(\CCBr)OC(C)=O | 50.6 ± 0.7 |
| Br.CC#CCCOC(C)=O | 51.9 ± 0.7 |
| CC(=C=CCBr)OC(C)O | 59.5 ± 0.7 |
| CC#CCC(Br)C(C)(O)O | 81.5 ± 0.7 |

# C/N=N/[C@@H]1C[C@H]1C=O

| product | barrier (kcal/mol) |
|---|---|
| CN1N=CCC1C=O | 38.1 ± 2.1 |
| CN1CC(C=O)C=N1 | 49.2 ± 2.1 |
| C=C(C=O)/C=N\NC | 50.5 ± 0.6 |
| C=C(/C=C\O)/N=N/C | 67.1 ± 0.6 |
| CN/N=C1\CC1C=O | 69.5 ± 0.6 |
| CN/N=C/CC=C=O | 70.4 ± 0.6 |

# CC(Br)c1cccs1.O=[O+][O-]

| product | barrier (kcal/mol) |
|---|---|
| C[C@@H](Br)[C@@]12OOO[C@@H]1C=CS2 | 6.5 ± 0.8 |
| C[C@@H](Br)C1=C[C@@H]2OOO[C@@H]2S1 | 6.8 ± 0.8 |
| C/C(Br)=C1/C=CC=[S+]1.[O-]OO | 17.9 ± 2.1 |

# FC1=C2CC12Br.N#CC12OP1S2

| product | barrier (kcal/mol) |
|---|---|
| N=C([C@@]1(F)C2=C[C@@]21Br)[C@@]12OP1S2 | 25.7 ± 0.8 |

# C=CC=C.CS(=O)(=O)CCBr

| product | barrier (kcal/mol) |
|---|---|
| C=CC(C)OS(C)(=O)=CCBr | 58.8 ± 0.8 |
| C=CC(C)OS(=C)(=O)CCBr | 62.5 ± 0.8 |
| C=CCCOS(=C)(=O)CCBr | 68.1 ± 0.9 |

# CCC(Br)CNC(C)=O

| product | barrier (kcal/mol) |
|---|---|
| CCC(Br)C/N=C(\C)O | 46.7 ± 0.6 |
| Br.C/C=C/CNC(C)=O | 55.4 ± 0.7 |
| CCC(CBr)NC(C)=O | 60.7 ± 0.7 |
| Br.CC/C=C\NC(C)=O | 61.2 ± 0.7 |
| C=C(Br)CC.CC(=N)O | 65.9 ± 0.6 |
| C=C(O)NCC(Br)CC | 71.1 ± 0.6 |
| CCC(Br)COC(C)=N | 75.7 ± 0.6 |
| C.CCC(Br)CN=C=O | 88.5 ± 0.6 |
| C=NC(C)=O.CCCBr | 107.2 ± 0.6 |

# CC(C)(CO)OC#CCl

| product | barrier (kcal/mol) |
|---|---|
| C=C(C)CO.O=C=CCl | 30.4 ± 0.6 |
| CC(C)=CO.O=C=CCl | 33.4 ± 0.6 |
| C=C(C)CO.OC#CCl | 48.7 ± 0.7 |
| CC1(C)COC(Cl)[C]O1 | 61.5 ± 0.6 |

# C=C(C=N)NC.CC#CN1CN1

| product | barrier (kcal/mol) |
|---|---|
| C=C=C(C(N)C(=C)NC)N1CN1 | 36.6 ± 0.8 |

# CC(Br)C#N.c1ccoc1

| product | barrier (kcal/mol) |
|---|---|
| C[C@@H](Br)C1=N[C@@H]2C=C[C@H]1O2 | 28.9 ± 0.7 |
| C[C@@](Br)(C#N)[C@H]1C=CCO1 | 57.1 ± 0.7 |
| C[C@@H](Br)C(=N)[C@@H]1[C]OC=C1 | 83.7 ± 0.7 |

# C1=CCC=C1.CC(C)CCBr

| product | barrier (kcal/mol) |
|---|---|
| C[C@@H](CCBr)C[C@H]1C=CCC1 | 60.5 ± 2.1 |